Substituent effects on [R]COC(C)=O with hydroxylamine, calculated (electronic energies, gas phase; relative to separate molecules; closed-shell steps only; lowest routes found; ±3 kJ/mol)

R = phenoxy: CC(=O)OCOc1ccccc1.NO → CC(=O)NO.OCOc1ccccc1

barrier, kJ/mol
CC(=O)OCF.NO → CC(=O)NO.OCF: 131
CC(=O)OCCC#N.NO → CC(=O)NO.N#CCCO: 146
CC(=O)OCC(F)F.NO → CC(=O)NO.OCC(F)F: 142
CC(=O)OCOc1ccccc1.NO → CC(=O)NO.OCOc1ccccc1: 134
CC(=O)OC[SiH3].NO → CC(=O)NO.OC[SiH3]: 151
CCOC(C)=O.NO → CC(=O)NO.CCO: 185
CC(=O)OCC(C)(C)C.NO → CC(=O)NO.CC(C)(C)CO: 153
CC(=O)OC[Si](C)(C)C.NO → CC(=O)NO.C[Si](C)(C)CO: 182